Easiest reactions found, calculated (electronic energies, gas phase; reactants and products apart; closed-shell steps only)

C=C/C(P)=C(C)\C(Br)=C\O
  C=C[C@]1(P)C(C)=C(Br)[C@@H]1O   ΔE 42 ± 3 kJ/mol; Ea = 132 ± 3 kJ/mol  (ring closure (ring of 4))
  CC1=C(Br)C(O)CC=C1P   ΔE -73 ± 3 kJ/mol; Ea = 223 ± 9 kJ/mol  (ring closure (ring of 6))
  Br.C=CC1(P)C(C)=C1C=O   ΔE 184 ± 3 kJ/mol; Ea = 244 ± 3 kJ/mol  (loss of hydrogen bromide)
  CC(=C=CO)/C(P)=C\CBr   ΔE 76 ± 3 kJ/mol; Ea = 262 ± 4 kJ/mol  ([1,5] shift of a group)

C[C@@H]1C[C@](CO)(NP)C1
  CC(C)C/C(CO)=N/P   ΔE -12 ± 3 kJ/mol; Ea = 369 ± 3 kJ/mol
  C=O.C[C@@H]1C[C@H](NP)C1   ΔE 98 ± 3 kJ/mol; Ea = 447 ± 3 kJ/mol  (loss of formaldehyde)

Cc1nccn1C.PC1CCN=N1
  CC1=NCC(N2CCC(P)=N2)N1C   ΔE -33 ± 4 kJ/mol; Ea = 170 ± 4 kJ/mol  (addition)
  C[C@H]1N=C[C@H](P[C@@H]2CCN=N2)N1C   ΔE 29 ± 4 kJ/mol; Ea = 179 ± 4 kJ/mol  (addition)
  CC1=NC[C@H](N2N=CC[C@H]2P)N1C   ΔE -21 ± 4 kJ/mol; Ea = 179 ± 4 kJ/mol  (addition)
  CC1=NC[C@H](P[C@@H]2CCN=N2)N1C   ΔE -17 ± 4 kJ/mol; Ea = 270 ± 9 kJ/mol  (addition)

C=N[SiH](C)O/N=C\C
  C=CN1CN[SiH](C)O1   ΔE 5 ± 2 kJ/mol; Ea = 197 ± 3 kJ/mol
  CCN1CN=[Si](C)O1   ΔE 105 ± 2 kJ/mol; Ea = 255 ± 2 kJ/mol
  C=N[Si-](C)O/[NH+]=C\C   ΔE 211 ± 2 kJ/mol; Ea = 265 ± 2 kJ/mol  ([1,3] hydrogen shift)
  C=N[SiH](/N=C\C)OC   ΔE -129 ± 2 kJ/mol; Ea = 270 ± 9 kJ/mol
  C#N.C/C=N\O[SiH2]C   ΔE 107 ± 2 kJ/mol; Ea = 310 ± 2 kJ/mol  (loss of hydrogen cyanide)
  C=N[SiH](C)O.CC#N   ΔE -143 ± 2 kJ/mol; Ea = 314 ± 2 kJ/mol